Computed reactions and their energies (gas phase, electronic energies; reactants and products apart; machine-learned potential, ±3 kJ/mol)

Start: C/C=C\C(=O)/C(=C/O)NO

| product | reaction energy (kJ/mol) | kind |
|---|---|---|
| C/C=C\C(=O)C(=N)C=O.O | -104 | loss of water |
| CCC1ON/C(=C\O)C1=O | -30 |  |

Start: C=C(O)C(N)=O.O=C1CC(S)C1

| product | reaction energy (kJ/mol) | kind |
|---|---|---|
| C=C(O)C(=N)O[C@]1(O)C[C@H](S)C1 | +13 | addition |
| C=C(O)C(=N)O[C@]1(O)C[C@@H](S)C1 | +22 | addition |
| NC(=O)[C@@]1(O)CC[C@H](S)CC1=O | -187 |  |

Start: CC(C)(N)C(O)(O)C=O

| product | reaction energy (kJ/mol) | kind |
|---|---|---|
| CC(C)(N)C(O)C(=O)O | -82 |  |
| CC1(C)NC(O)C1(O)O | +44 |  |
| CC(C)(N)C(=O)C=O.O | +60 | loss of water |
| CC(C)(N)C(=O)O.[C-]#[O+].[H][H] | +51 |  |

Start: C=NOC/C(N)=C\CC

| product | reaction energy (kJ/mol) | kind |
|---|---|---|
| C=C(N)C(CC)CN=O | +10 | [3,3] sigmatropic shift |
| C=NOCC(=N)CCC | -14 | [1,3] hydrogen shift |

Start: COC(=O)[SiH](Br)CNO

| product | reaction energy (kJ/mol) | kind |
|---|---|---|
| C=N.COC(=O)[SiH](O)Br | -193 |  |
| COC(=O)[SiH](Br)C=N.O | -81 | loss of water |
| CO[C@@]1(O)N(O)C[Si@@H]1Br | +102 |  |

Start: C1=C2CC2ON1.C=C(NS)OC

| product | reaction energy (kJ/mol) | kind |
|---|---|---|
| CO/C(C[C@@H]1NO[C@H]2C[C@@H]12)=N\S | -293 | addition |
| CO[C@@](C)(NS)[C@@H]1NOC2=C1C2 | -47 | addition |